Lowest calculated barriers found (electronic energies, gas phase; products apart; closed-shell steps only; from a machine-learned potential, ±0.6 kcal/mol)

CC(=O)CCN(C=O)C[Si](C)(C)C
→ C/C(O)=C/CN(C=O)C[Si](C)(C)C: activation energy 62.3 kcal/mol, ΔE = 5.8 kcal/mol
→ C=C(O)CCN(C=O)C[Si](C)(C)C: activation energy 70.0 kcal/mol, ΔE = 11.1 kcal/mol  ([1,3] hydrogen shift)

* * *

CN(C=O)CC(N)=O
→ CN(C=O)CC(=N)O: activation energy 49.1 kcal/mol, ΔE = 13.9 kcal/mol  ([1,3] hydrogen shift)
→ CN1CC(=O)NC1O: activation energy 53.3 kcal/mol, ΔE = 10.2 kcal/mol
→ CN(C=O)/C=C(\N)O: activation energy 62.6 kcal/mol, ΔE = 23.6 kcal/mol  ([1,3] hydrogen shift)
→ C/N=C/OCC(N)=O: activation energy 72.7 kcal/mol, ΔE = 19.5 kcal/mol  ([1,3] shift of a group)
→ N=C=O.[CH2-]/[N+](C)=C\O: activation energy 73.3 kcal/mol, ΔE = 74.2 kcal/mol  (loss of isocyanic acid)
→ C=C(N)O.C=NC=O: activation energy 77.4 kcal/mol, ΔE = 54.8 kcal/mol
→ CN(C=O)C=C=O.N: activation energy 77.5 kcal/mol, ΔE = 44.2 kcal/mol  (loss of ammonia)
→ CN(C)C=O.N=C=O: activation energy 89.5 kcal/mol, ΔE = 18.8 kcal/mol  (loss of isocyanic acid)
→ COC1(N)CN=CO1: activation energy 89.7 kcal/mol, ΔE = 28.5 kcal/mol
→ C=C(N)O.CN=C=O: activation energy 96.4 kcal/mol, ΔE = 34.7 kcal/mol